Easiest reactions found, calculated (gas phase, no zero-point energy; reactants and products apart)

**CN/C(C)=C1/COCON1**

| product | barrier (kcal/mol) | reaction energy (kcal/mol) | kind |
|---|---|---|---|
| C/N=C(\C)C(=N)COCO | 19.6 ± 0.7 | -33.2 ± 0.7 |  |
| CNC1(C)OCOCC1=N | 29.5 ± 2.1 | -39.1 ± 0.7 | [1,3] shift of a group |
| C=C(NO)/C(C)=N/C.C=O | 47.0 ± 0.7 | 17.0 ± 0.7 | loss of formaldehyde |

**C=P.CP(C)C1=CC(=O)OC1=O**

| product | barrier (kcal/mol) | reaction energy (kcal/mol) | kind |
|---|---|---|---|
| C=P[C@@H]1C(=O)OC(=O)[C@H]1P(C)C | 24.1 ± 0.8 | -25.9 ± 0.8 | addition |
| CP(C)C12C=C(OPC1)OC2=O | 40.1 ± 0.8 | 21.8 ± 0.8 | [4+2] cycloaddition |
| CP(C)C12C=C(OCP1)OC2=O | 41.8 ± 0.9 | 33.9 ± 0.8 | [4+2] cycloaddition |
| CP(C)C1=C2OCPC1C(=O)O2 | 42.6 ± 0.8 | 33.0 ± 0.8 | [4+2] cycloaddition |
| CPOC1=C=C(P(C)C)C(=O)O1 | 52.0 ± 0.9 | 32.4 ± 0.8 | addition |

**C#CC1CCS1.CO[SiH2]CCl**

| product | barrier (kcal/mol) | reaction energy (kcal/mol) | kind |
|---|---|---|---|
| C=C([C@@H]1CCS1)[Si@H](CCl)OC | 45.0 ± 0.8 | -47.4 ± 0.8 | addition |
| CO[Si@@H](/C=C/[C@H]1CCS1)CCl | 45.3 ± 0.8 | -47.6 ± 0.8 | addition |
| CO[SiH](CCl)C[C-]1C2CC[S+]12 | 46.6 ± 0.8 | -0.9 ± 0.8 |  |
| C#C[C@@H](CC)S[Si@@H](CCl)OC | 66.8 ± 2.1 | -48.1 ± 0.8 |  |

**CC(C)(C)C1=CC(=O)OC1=O.NN**

| product | barrier (kcal/mol) | reaction energy (kcal/mol) | kind |
|---|---|---|---|
| CC(C)(C)C1=CC(O)(NN)OC1=O | 30.2 ± 0.9 | -10.4 ± 0.9 | addition |
| CC(C)(C)[C@@H]1C(=O)OC(=O)[C@H]1NN | 43.3 ± 0.9 | -15.0 ± 0.9 | addition |